Isomers, calculated energies in kJ/mol (gas phase, electronic energies; best shapes found; machine-learned potential, ±2 kJ/mol)

N=C1C(=O)SC1(N)N  0
NC(N)C1=NOC1=S  248
NC(N)c1[c-][s+]on1  275

---

CN(C)CC(=O)/N=C/C(C)(C)C  0
CN(C)/C=C(O)\N=C\C(C)(C)C  58
CN(C)C/C(O)=N/C1CC1(C)C  71

---

O=C(O)C1=CC2=CC=CC2C=C1  0
C#CCc1cccc(C(=O)O)c1  17
C#C[C@@H]1[C@H]2C=C(C(=O)O)C=C[C@@H]12  160

---

CC1=NCC(CO)O1  0
C/C(O)=N/CCC=O  3
CC(=O)/N=C\CCO  18
C/C(O)=N/C=C\CO  46
C/C(O)=N/C=C/CO  52
C=C/N=C(/C)OCO  83